Loss of water: 15 computed examples (electronic energies, gas phase; products apart; closed-shell steps only; from a machine-learned potential)

(barrier, reaction energy; kJ/mol)
CC/C(C)=N/C(O)(O)Cl | CC/C(C)=N/C(=O)Cl.O | 194 ± 3 | 0 ± 3
C/N=C(/C)CNO | C/N=C(/C)C=N.O | 247 ± 2 | -110 ± 2
CCC(C)N(O)PO | CC/C(C)=N\PO.O | 249 ± 2 | -106 ± 2
N[C@H](O)[C@@H](Cl)C(=O)F | N=CC(Cl)C(=O)F.O | 256 ± 2 | +70 ± 2
CCC=C=C(N)O | CCC=C=C=N.O | 268 ± 2 | +81 ± 2
COP(=O)(CCO)OC | C=CP(=O)(OC)OC.O | 281 ± 3 | +69 ± 3
C=CC(O)(CC)COC | C=C/C(=C/OC)CC.O | 296 ± 2 | +33 ± 2
C[C@H]1O[C@@H]1C(C)(C)O | C=C(C)[C@H]1O[C@@H]1C.O | 297 ± 1 | +73 ± 1
COP(=O)(CCCO)OC | C=CCP(=O)(OC)OC.O | 298 ± 3 | +56 ± 3
C=C=C(CO)CSN | C#CC(=C)CSN.O | 310 ± 2 | +61 ± 2
ON1CC1OCF | FCOC1=NC1.O | 313 ± 2 | -59 ± 2
OC1(CBr)CCNCO1 | BrCC1=CCNCO1.O | 322 ± 3 | +71 ± 3
CC[C@]1(C)C[C@@H](O)CO[C@H]1O | CC[C@]1(C)C=CCO[C@H]1O.O | 322 ± 2 | +57 ± 2
CO[C@H](O)[C@@H](ON)SC | CO/C=C(/ON)SC.O | 338 ± 3 | +94 ± 3
CC(C)=C(O)CCS | CC(C)=C=CCS.O | 349 ± 2 | +113 ± 2